Loss of carbon monoxide, calculated reaction energy (electronic energies, gas phase; reactants and products apart; closed-shell steps only; from a machine-learned potential, ±3 kJ/mol)

reaction energy in kJ/mol
O=C=NCC1CO1.[CH2-][S+](C)C>>C=NCC1CO1.CSC.[C-]#[O+]  -109
C#CC1(C(=O)[SiH3])CCCO1>>C#CC1([SiH3])CCCO1.[C-]#[O+]  2
COCC(C)C(=O)Br>>COCC(C)Br.[C-]#[O+]  39
CC(C)(CN)OC=O>>CC(C)(O)CN.[C-]#[O+]  35
CC(CBr)([SiH2]N)C(=O)Cl>>CC(Cl)(CBr)[SiH2]N.[C-]#[O+]  47
C[C@@H]1CCC(=O)[Si@H]1C>>C[C@@H]1CC[Si@H]1C.[C-]#[O+]  57
CC1(Cl)C=NC(=C=O)O1>>C/C(Cl)=C\N=C=O.[C-]#[O+]  -116
O=C1BPC=NC1=O>>O=C1BPC=N1.[C-]#[O+]  -8